Computed reactions, easiest found (gas phase, no zero-point energy; products apart; from a machine-learned potential)

{"reactant": "CC(C)=N/C=C(\\P)N=O", "reactions_kcal_mol": [{"product": "CC1(C)N=C/C(=N/O)P1", "barrier": 25.9, "reaction_energy": -30.2, "error": 0.7}, {"product": "CC(C)=[N+]=CC(=P)N[O-]", "barrier": 40.5, "reaction_energy": 23.0, "error": 2.1, "type": "[1,3] hydrogen shift"}, {"product": "CC1(C)N=CC1(P)N=O", "barrier": 42.7, "reaction_energy": 15.0, "error": 2.1, "type": "ring closure (ring of 4)"}]}
{"reactant": "CC/C(=C1\\BC(C)O1)N(C)N", "reactions_kcal_mol": [{"product": "CCC12[C]OC(C)[BH-]1[N+]2(C)N", "barrier": 51.6, "reaction_energy": 21.3, "error": 0.8}, {"product": "C/C=C(/C1=[BH-]C(C)O1)[NH+](C)N", "barrier": 74.4, "reaction_energy": 39.2, "error": 0.8, "type": "[1,3] hydrogen shift"}]}
{"reactant": "C=C=C=N/C(OC)=C(\\N)CO", "reactions_kcal_mol": [{"product": "C=C=C/N=C(/OC)C(=N)CO", "barrier": 22.0, "reaction_energy": -16.0, "error": 0.8, "type": "[1,5] hydrogen shift"}]}
{"reactant": "C/C=C(/O)C(=O)Br", "reactions_kcal_mol": [{"product": "C=C/C(O)=C(\\O)Br", "barrier": 41.3, "reaction_energy": 17.1, "error": 0.5, "type": "[1,5] hydrogen shift"}, {"product": "Br.C=CC(O)=C=O", "barrier": 50.9, "reaction_energy": 38.7, "error": 0.5, "type": "loss of hydrogen bromide"}, {"product": "C[C@@H]1C(=O)[C@]1(O)Br", "barrier": 51.9, "reaction_energy": 35.0, "error": 0.5}, {"product": "CCC(=O)C(=O)Br", "barrier": 66.9, "reaction_energy": -6.3, "error": 0.5, "type": "[1,3] hydrogen shift"}]}